Calculated reaction energies (electronic energies, gas phase; reactants and products apart; ±0.03 eV)

B1CC2=C[NH+]=[C-]N12.CON1CC1F

| product | reaction energy (eV) | kind |
|---|---|---|
| CO/[N+](=C\F)C[BH-]1CC2=CN[C-]=[N+]12 | -0.21 |  |
| CON1[C@H]([C@H]2NC=C3CBN32)[C@H]1F | -1.18 | addition |

CCCS/C(CN)=C1/CO1

| product | reaction energy (eV) | kind |
|---|---|---|
| CCCSC1(CN)CC1=O | -0.47 | [1,3] shift of a group |

CC[C@](F)(Cl)[C@@H](O)SC

| product | reaction energy (eV) | kind |
|---|---|---|
| CCC(F)(Cl)C=O.CS | 0.74 | loss of methanethiol |
| CC/C(F)=C(/O)SC.Cl | 0.75 | loss of hydrogen chloride |
| C/C=C(\F)C(O)SC.Cl | 0.85 | loss of hydrogen chloride |
| CC/C(Cl)=C(\O)SC.F | 0.59 | loss of hydrogen fluoride |
| C/C=C(\Cl)C(O)SC.F | 0.59 | loss of hydrogen fluoride |
| CCC(F)(Cl)[CH-][S+](C)O | 1.73 | [1,2] shift of a group |
| CCC(F)Cl.CSC=O | 0.34 |  |